Easiest reactions found, calculated (gas phase, electronic energies; reactants and products apart; closed-shell steps only)

# C#C[C@@H](CCC)[Si@H](N)NN
* C[C@H]1CC=C([Si@H](N)NN)C1, activation energy 75 ± 2 kcal/mol; reaction energy -31 ± 1 kcal/mol
* NN[SiH](N)C1=CCCCC1, activation energy 84 ± 1 kcal/mol; reaction energy -33 ± 1 kcal/mol


# C/C=C(/C)CC#CCS
* CCC1(C)CC1=C=CS, activation energy 53 ± 1 kcal/mol; reaction energy 13 ± 1 kcal/mol
* C/C=C(/C)C/C=C1\CS1, activation energy 60 ± 1 kcal/mol; reaction energy -8 ± 1 kcal/mol
* C[C@@H]1CC#CCS[C@@H]1C, activation energy 67 ± 1 kcal/mol; reaction energy 0 ± 1 kcal/mol


# N[SiH2]C(N)N
* N.N=C[SiH2]N, activation energy 54 ± 1 kcal/mol; reaction energy 13 ± 1 kcal/mol  (loss of ammonia)
* N[SiH-]C(N)[NH3+], activation energy 55 ± 1 kcal/mol; reaction energy 41 ± 1 kcal/mol  ([1,3] hydrogen shift)
* N=CN.[NH3+][SiH2-], activation energy 57 ± 1 kcal/mol; reaction energy 50 ± 1 kcal/mol
* N[C@@H]1N[Si@@H]1N.[H][H], activation energy 70 ± 1 kcal/mol; reaction energy 30 ± 1 kcal/mol  (loss of hydrogen)
* N[SiH]=C(N)N.[H][H], activation energy 80 ± 1 kcal/mol; reaction energy 41 ± 1 kcal/mol  (loss of hydrogen)
* N=[SiH]C(N)N.[H][H], activation energy 83 ± 1 kcal/mol; reaction energy 54 ± 1 kcal/mol  (loss of hydrogen)


# CC(F)C(F)=S.CCOON
* CCO[C@@](F)(S[NH2+][O-])[C@H](C)F, activation energy 10 ± 1 kcal/mol; reaction energy -44 ± 1 kcal/mol